[1,2] hydrogen shift: 6 computed examples (gas phase, electronic energies; closed-shell steps only; machine-learned potential, ±2 kJ/mol)

(barrier; kJ/mol)
- CC1C=CC(=O)N1C → CC1=CC=C([O-])[NH+]1C: 284
- C/C(N)=C(/S)OP → CC(=[NH2+])C([S-])OP: 161
- OC1C=NCC=N1 → O[C-]1C=NCC=[NH+]1: 295
- CS/C=C1/[C@@H](C)O[C@@H]1O → CS[C][C@H]1[C@@H](C)O[C@@H]1O: 267
- O=C1C[C@@H]([C@@H]2CO2)C(=O)O1 → O=C1C[C@@H]([C@@H]2[CH-][OH+]2)C(=O)O1: 316
- N[C@@H]1B[C@@H](C#CP)O1 → NC1=[O+]C(C#CP)[BH2-]1: 23